Reactions found by calculation (gas phase, no zero-point energy; reactants and products apart; from a machine-learned potential)

CC[C:2]1=[CH:3]C1=O.FCC1([PH2:1])CS1 → CC[C@:2]1([PH:1][C@]2(CF)CS2)C(=O)[CH2:3]1 (addition): broken P1–H4; formed P1–C2, H4–C3; Ea = 164 ± 4 kJ/mol   ΔE = -122 ± 4 kJ/mol

CC[C:2]1=C[C:3]1=O.FCC1([PH2:1])CS1 → CC/[CH:2]=C\[C:3](=O)[PH:1]C1(CF)CS1 (two become one): broken P1–H4, C2–C3; formed P1–C3, H4–C2; Ea = 179 ± 9 kJ/mol   ΔE = -200 ± 4 kJ/mol

CCC1=C[C:2]1=[O:3].FCC1([PH2:1])CS1 → CCC1=C[C@H:2]1[O:3][PH:1][C@]1(CF)CS1 (addition): broken P1–H4; formed P1–O3, H4–C2; Ea = 236 ± 4 kJ/mol   ΔE = -76 ± 4 kJ/mol

CCC1=[CH:2]C1=[O:3].FCC1(P)S[CH2:1]1 → CCC1=C([OH:3])[C@H:2]1[C@H:1]1S[C@@]1(P)CF (addition): broken C1–H4; formed C1–C2, H4–O3; Ea = 258 ± 4 kJ/mol   ΔE = -28 ± 4 kJ/mol

CN1C(Cl)[C:1]1=[O:2].O=C[NH:4]C#[CH:3] → CN1[C@@H](Cl)[C@@:1]1([OH:2])[CH:3]=C=[N:4]C=O (addition): broken N4–H5; formed C1–C3, O2–H5; Ea = 132 ± 3 kJ/mol   ΔE = -100 ± 3 kJ/mol

C#C[NH:3]C=[O:4].CN1C(Cl)[C:1]1=[O:2] → C#C/[N:3]=C\[O:4][C@:1]1([OH:2])[C@H](Cl)N1C (addition): broken N3–H5; formed C1–O4, O2–H5; Ea = 158 ± 3 kJ/mol   ΔE = -5 ± 3 kJ/mol

CN1C(=O)C1Cl.O=C[NH:2]C#[CH:1] → CN1C(=O)C1Cl.O=C[N:2]=C=[CH2:1] (hydrogen shift, carried by another molecule): broken N2–H3; formed C1–H3; Ea = 183 ± 3 kJ/mol   ΔE = -25 ± 3 kJ/mol

CO/N=[C:2](/C)[F:3].Cl/C=N\NC[NH2:1] → CO/N=[C:2](/C)[NH:1]CN/N=C\Cl.[FH:3] (exchange): broken N1–H4, C2–F3; formed N1–C2, H4–F3; Ea = 102 ± 4 kJ/mol   ΔE = -33 ± 4 kJ/mol